Calculated reaction energies (gas phase, electronic energies; relative to separate molecules; ±0.5 kcal/mol)

reaction, reaction energy (kcal/mol)
C=CC=C.S[SiH2]Cl>>C/C=C\C[SiH](S)Cl  -34.0
C=CC=C.S[SiH2]Cl>>C/C=C\CS[SiH2]Cl  -20.4
C=CC=C.S[SiH2]Cl>>C=CC(C)S[SiH2]Cl  -19.8
C=CC=C.S[SiH2]Cl>>S[SiH2]C/C=C\CCl  +7.5
C=CC=C.S[SiH2]Cl>>C/C=C/C[SiH](S)Cl  -33.6
C=CC=C.S[SiH2]Cl>>C=CCC[SiH](S)Cl  -30.0
C=CC=C.S[SiH2]Cl>>C=CCCS[SiH2]Cl  -17.7
C=CC=C.Cl[SiH2]c1ccco1>>C=C[C@H]1C[C@H]2C=C[C@]1([SiH2]Cl)O2  -6.0
C=CC=C.Cl[SiH2]c1ccco1>>C/C=C\C[SiH](Cl)c1ccco1  -34.1
C=CC=C.Cl[SiH2]c1ccco1>>Cl[SiH2]C1=C[C@H]2CC=CC[C@H]2O1  -24.3
C=CC=C.Cl[SiH2]c1ccco1>>Cl[SiH2][C@]12CC=CC[C@H]1C=CO2  -20.6
C=CC=C.Cl[SiH2]c1ccco1>>C=CCC[SiH](Cl)c1ccco1  -30.5
C=CC=C.Cl[SiH2]c1ccco1>>C/C=C/C[SiH](Cl)c1ccco1  -33.8
C=CC=C.Cl[SiH2]c1ccco1>>C=C[C@H](C)[Si@@H](Cl)c1ccco1  -30.7
C=CC=C.N[SiH2]Cl>>C/C=C\C[SiH](N)Cl  -33.1
C=CC=C.N[SiH2]Cl>>C=CCC[SiH](N)Cl  -29.4
C=CC=C.N[SiH2]Cl>>C/C=C/C[SiH](N)Cl  -33.7
C=CC=C.N[SiH2]Cl>>C/C=C\CN[SiH2]Cl  -12.9
C=CC=C.N[SiH2]Cl>>C=CC(C)N[SiH2]Cl  -14.3
C=CC=C.N[SiH2]Cl>>C/C=C/CN[SiH2]Cl  -14.4